Computed reactions and their energies (gas phase, electronic energies; reactants and products apart; machine-learned potential, ±2 kJ/mol)

reactant: C=CC(F)OC=N
product: O=CNC/C=C/F
reaction energy: -44 kJ/mol

reactant: C=CC(F)OC=N
product: C[C@@H]1N=CO[C@@H]1F
reaction energy: -79 kJ/mol

reactant: C=CC(F)OC=N
product: C=CC=O.N=CF
reaction energy: 50 kJ/mol

reactant: C=CC(F)OC=N
product: C=C=CF.NC=O
reaction energy: 100 kJ/mol

reactant: C=CC(F)OC=N
product: C=C=COC=N.F
reaction energy: 133 kJ/mol

reactant: C=CC(F)OC=N
product: C[C@@H]1N=CO[C@H]1F
reaction energy: -82 kJ/mol

---

reactant: C/C(C#N)=N/O.CC(O)C(=O)F
product: C[C@@H](O)[C@@](O)(F)[C@@](C)(C#N)N=O
reaction energy: 48 kJ/mol